Computed reactions, easiest found (gas phase, no zero-point energy; reactants and products apart; closed-shell steps only; machine-learned potential)

Reactant: OC1=CCC=C=C1
Product: C#C/C=C(/O)C=C
Reaction energy: -61 ± 1 kJ/mol
Barrier: 101 ± 1 kJ/mol

Reactant: OC1=CCC=C=C1
Product: OC1=CC#CCC1
Reaction energy: 45 ± 1 kJ/mol
Barrier: 205 ± 1 kJ/mol


Reactant: CCC#N.CCO
Product: CCOC(=N)CC
Reaction energy: -49 ± 2 kJ/mol
Barrier: 217 ± 2 kJ/mol

Reactant: CCC#N.CCO
Product: CC[C]NOCC
Reaction energy: 290 ± 2 kJ/mol
Barrier: 328 ± 2 kJ/mol

Reactant: CCC#N.CCO
Product: CC/N=C(\O)CC
Reaction energy: -51 ± 2 kJ/mol
Barrier: 342 ± 2 kJ/mol

Reactant: CCC#N.CCO
Product: CCC(=N)CCO
Reaction energy: -35 ± 2 kJ/mol
Barrier: 394 ± 2 kJ/mol


Reactant: COCCC#N.NN
Product: COCCC(=N)NN
Reaction energy: -72 ± 2 kJ/mol
Barrier: 205 ± 2 kJ/mol


Reactant: N#CCCF.O
Product: N=C(O)CCF
Reaction energy: -40 ± 2 kJ/mol
Barrier: 233 ± 2 kJ/mol

Reactant: N#CCCF.O
Product: O/N=C/CCF
Reaction energy: 130 ± 2 kJ/mol
Barrier: 386 ± 2 kJ/mol


Reactant: CC[C@@](F)(Cl)[C@@H]1C[C@H](N)O1
Product: C=CN.CCC(F)(Cl)C=O
Reaction energy: 63 ± 3 kJ/mol
Barrier: 163 ± 3 kJ/mol

Reactant: CC[C@@](F)(Cl)[C@@H]1C[C@H](N)O1
Product: C/C=C(\F)[C@@H]1C[C@H](N)O1.Cl
Reaction energy: 79 ± 3 kJ/mol
Barrier: 229 ± 3 kJ/mol

Reactant: CC[C@@](F)(Cl)[C@@H]1C[C@H](N)O1
Product: CC/C(F)=C1/CC(N)O1.Cl
Reaction energy: 86 ± 3 kJ/mol
Barrier: 240 ± 3 kJ/mol

Reactant: CC[C@@](F)(Cl)[C@@H]1C[C@H](N)O1
Product: CC/C(Cl)=C1\CC(N)O1.F
Reaction energy: 70 ± 3 kJ/mol
Barrier: 283 ± 3 kJ/mol

Reactant: CC[C@@](F)(Cl)[C@@H]1C[C@H](N)O1
Product: C/C=C(/Cl)[C@@H]1C[C@H](N)O1.F
Reaction energy: 67 ± 3 kJ/mol
Barrier: 293 ± 3 kJ/mol


Reactant: C=C(C)CC#N.CO
Product: COC(C)(C)CC#N
Reaction energy: -80 ± 2 kJ/mol
Barrier: 205 ± 2 kJ/mol

Reactant: C=C(C)CC#N.CO
Product: C=C(C)CC(=N)OC
Reaction energy: -56 ± 2 kJ/mol
Barrier: 219 ± 2 kJ/mol

Reactant: C=C(C)CC#N.CO
Product: COCC(C)CC#N
Reaction energy: -71 ± 2 kJ/mol
Barrier: 243 ± 2 kJ/mol

Reactant: C=C(C)CC#N.CO
Product: C=C(C)C/C(O)=N/C
Reaction energy: -57 ± 2 kJ/mol
Barrier: 348 ± 2 kJ/mol


Reactant: N#CCc1ccc(C(F)(F)F)cc1.O=CO
Product: N=C(Cc1ccc(C(F)(F)F)cc1)OC=O
Reaction energy: -8 ± 5 kJ/mol
Barrier: 92 ± 5 kJ/mol


Reactant: N#CCC=O.c1cc[nH]c1
Product: N#CC[C@@H]1O[C@@H]2C=C[C@H]1N2
Reaction energy: 34 ± 3 kJ/mol
Barrier: 92 ± 3 kJ/mol

Reactant: N#CCC=O.c1cc[nH]c1
Product: N#C/C=C/OC1C=CNC1
Reaction energy: 49 ± 3 kJ/mol
Barrier: 151 ± 3 kJ/mol

Reactant: N#CCC=O.c1cc[nH]c1
Product: N=C(CC=O)C1C=CN=C1
Reaction energy: 37 ± 3 kJ/mol
Barrier: 200 ± 3 kJ/mol

Reactant: N#CCC=O.c1cc[nH]c1
Product: N=C(CC=O)C1[C]NC=C1
Reaction energy: 172 ± 3 kJ/mol
Barrier: 325 ± 3 kJ/mol